Computed reactant, transition state and product (gas phase, no zero-point energy; machine-learned potential, ±0.05 eV)

FC(F)(F)c1ccc(C2C=COC2)cc1 → O=C[C@H]1C[C@H]1c1ccc(C(F)(F)F)cc1 ([1,3] shift of a group)

Start (Å)
O -1.61 -2.05 -2.34
C -0.93 -1.19 -3.15
C -0.84 0.06 -2.69
C -1.48 0.12 -1.32
C -2.21 -1.24 -1.30
C -0.47 0.28 -0.21
C -0.50 1.38 0.64
C 0.43 1.53 1.65
C 1.41 0.57 1.83
C 2.45 0.74 2.89
F 2.03 1.51 3.89
F 2.82 -0.44 3.42
F 3.57 1.31 2.41
C 1.47 -0.54 0.99
C 0.53 -0.68 -0.03
H -0.54 -1.62 -4.05
H -0.32 0.87 -3.16
H -2.21 0.93 -1.24
H -3.26 -1.12 -1.55
H -2.11 -1.78 -0.36
H -1.27 2.13 0.50
H 0.39 2.39 2.31
H 2.23 -1.29 1.13
H 0.58 -1.53 -0.69

Saddle point (Å), 2.51 eV above the start
O -1.09 -2.40 -2.43
C -0.71 -1.38 -3.03
C -1.06 -0.07 -2.69
C -1.51 0.23 -1.27
C -2.46 -0.87 -1.17
C -0.47 0.33 -0.19
C -0.47 1.42 0.67
C 0.47 1.53 1.69
C 1.42 0.53 1.85
C 2.46 0.65 2.92
F 2.05 1.41 3.94
F 2.81 -0.54 3.42
F 3.59 1.21 2.45
C 1.43 -0.57 1.00
C 0.49 -0.67 -0.02
H 0.01 -1.49 -3.85
H -1.01 0.73 -3.41
H -2.06 1.17 -1.36
H -3.37 -0.82 -1.74
H -2.28 -1.73 -0.54
H -1.21 2.20 0.55
H 0.46 2.38 2.35
H 2.17 -1.35 1.14
H 0.50 -1.53 -0.68

Product (Å), 0.22 eV from the start
O 0.40 -1.64 -2.49
C -0.09 -0.64 -2.95
C -1.43 -0.12 -2.59
C -1.70 0.26 -1.12
C -2.32 -0.96 -1.72
C -0.65 0.24 -0.07
C -0.25 1.46 0.49
C 0.73 1.52 1.46
C 1.34 0.34 1.89
C 2.43 0.42 2.91
F 2.08 1.18 3.95
F 2.77 -0.78 3.39
F 3.55 0.97 2.40
C 0.96 -0.88 1.35
C -0.03 -0.93 0.37
H 0.47 -0.03 -3.67
H -1.88 0.53 -3.32
H -2.36 1.12 -1.04
H -3.38 -0.94 -1.92
H -1.91 -1.92 -1.43
H -0.73 2.37 0.16
H 1.02 2.46 1.89
H 1.44 -1.79 1.68
H -0.31 -1.89 -0.04

Changing bonds at start, saddle and product (Å; atoms numbered as listed): O1–C5 1.44, 2.41, 2.91; C3–C5 2.34, 2.22, 1.50